Calculated reactions (gas phase, no zero-point energy; closed-shell steps only)

reactant: CC[C@@H](/C=C/Br)[C@@H:1]1[CH2:2][NH:3]1
product: CCC(/C=C/Br)[CH2:1][CH:2]=[NH:3]
bonds: broken C1-N3, C2-H4; formed C1-H4
barrier: 262 ± 9 kJ/mol
reaction energy: -66 ± 3 kJ/mol


reactant: CC1=C(N)[C@@H:1](C)[C@@H:2]1C
product: CC(/C(N)=[CH:1]/C)=[CH:2]\C
bonds: broken C1-C2
barrier: 143 ± 2 kJ/mol
reaction energy: -23 ± 2 kJ/mol

reactant: CC1=[C:1]([NH2:2])[C@@H:3](C)[C@@H]1C
product: CC(C(C)[CH2:3]C)=[C:1]=[NH:2]
bonds: broken C1-C3, N2-H4; formed C3-H4
barrier: 383 ± 2 kJ/mol
reaction energy: 17 ± 2 kJ/mol